Calculated reactions (gas phase, no zero-point energy; relative to separate molecules; closed-shell steps only; ±0.03 eV)

Reactions of C/C(O)=N\CS.O/N=C1\NOP1

| product | barrier (eV) | kind |
|---|---|---|
| C[C@@](O)(NCS)[C@]1(N=O)NOP1 | 1.40 | addition |

Reactions of CC/C(Br)=C(\ON)C(=O)NC

| product | barrier (eV) | kind |
|---|---|---|
| CCC(Br)=C=C(O)NC.N=O | 2.94 |  |

Reactions of CO/C(=C/S)CC(C)=N

| product | barrier (eV) | kind |
|---|---|---|
| C=C(CS)OC.CC#N | 1.94 |  |
| COC1(CC(C)=N)CS1 | 1.97 |  |
| CO[C@@H]1CC(C)=N[C@@H]1S | 4.39 |  |
| C.CO/C(=C/S)CC#N | 4.48 | loss of methane |

Reactions of CB1SC2OCCCN12

| product | barrier (eV) | kind |
|---|---|---|
| CB=NCCCOC=S | 2.54 |  |
| C[BH-]1SC2=[N+]1CCCO2 | 3.19 | hydrogen shift |

Reactions of OCS/N=C/F.SN1CC=CC1

| product | barrier (eV) | kind |
|---|---|---|
| OCSN[C@@H](F)[C@H]1C=CN(S)C1 | 1.46 | addition |
| OCSN(CF)C1C=CN(S)C1 | 1.52 | addition |
| F/C=N/SCOC1CCN(S)C1 | 2.34 | addition |

Reactions of C/C(Br)=C(/S)CCF

| product | barrier (eV) | kind |
|---|---|---|
| CC(Br)C(=S)CCF | 2.29 |  |
| Br.C=C=C(S)CCF | 2.70 | loss of hydrogen bromide |
| C=C/C(S)=C(\C)Br.F | 2.76 | loss of hydrogen fluoride |
| CC(F)(Br)C1(S)CC1 | 3.55 |  |